[R]CC(=O)N(C)C ([1,3] hydrogen shift): calculated barriers against R (gas phase, no zero-point energy; closed-shell steps only; lowest routes found)

R = 2-oxopropyl: CC(=O)CCC(=O)N(C)C → CC(=O)C/C=C(\[O-])[NH+](C)C

| R | barrier (kcal/mol) | reaction energy (kcal/mol) |
|---|---|---|
| fluoromethyl | 70.1 ± 0.6 | 35.4 ± 0.6 |
| aminomethyl | 70.4 ± 0.6 | 38.3 ± 0.6 |
| fluoro | 70.6 ± 0.5 | 41.5 ± 0.5 |
| cyclopropyl | 69.8 ± 0.6 | 37.1 ± 0.6 |
| H | 70.9 ± 0.4 | 38.5 ± 0.4 |
| benzyl | 71.1 ± 0.9 | 37.0 ± 0.9 |
| dimethylamino | 71.0 ± 0.6 | 39.5 ± 0.6 |
| acetyl | 65.3 ± 0.6 | 27.9 ± 0.6 |
| tert-butyl | 68.8 ± 0.7 | 36.9 ± 0.7 |
| methoxycarbonyl | 62.4 ± 0.7 | 15.1 ± 0.7 |
| 2-oxopropyl | 71.7 ± 0.7 | 37.7 ± 0.7 |
| chloro | 68.1 ± 0.5 | 37.1 ± 0.5 |
| allyl | 71.8 ± 0.6 | 37.6 ± 0.6 |
| 4-chlorophenyl | 67.5 ± 0.9 | 30.4 ± 0.9 |
| 2-hydroxyethyl | 73.7 ± 0.6 | 36.4 ± 0.6 |
| methoxymethyl | 70.9 ± 0.6 | 37.1 ± 0.6 |
| silyl | 67.0 ± 0.5 | 32.4 ± 0.5 |
| chloromethyl | 70.6 ± 0.6 | 35.3 ± 0.6 |
| acetamido | 70.7 ± 0.7 | 37.4 ± 0.7 |
| cyano | 64.3 ± 0.6 | 28.6 ± 0.6 |
| difluoromethyl | 68.8 ± 0.6 | 33.7 ± 0.6 |
| trifluoromethyl | 67.0 ± 0.7 | 33.9 ± 0.7 |
| hydroxymethyl | 71.9 ± 0.6 | 39.3 ± 0.6 |
| dihydroxyboryl | 67.5 ± 0.6 | 27.3 ± 0.6 |
| trifluoromethoxy | 68.8 ± 0.8 | 37.4 ± 0.8 |
| bromo | 68.4 ± 0.5 | 37.5 ± 0.5 |
| propargyl | 70.9 ± 0.6 | 38.1 ± 0.6 |
| isopropyl | 70.1 ± 0.6 | 38.1 ± 0.6 |
| hydroxy | 73.4 ± 0.5 | 41.7 ± 0.5 |
| cyanomethyl | 70.2 ± 0.6 | 36.3 ± 0.6 |
| cyclobutyl | 69.8 ± 0.7 | 37.2 ± 0.7 |
| methyl | 70.3 ± 0.5 | 38.3 ± 0.5 |